Retro-[2+2] cycloaddition, calculated (electronic energies, gas phase; products apart; closed-shell steps only)

barrier, reaction energy in kcal/mol
- C#CC1(C#CC)CON1N → C#C/C(C#CC)=N/N.C=O: 22.1 ± 0.7, -29.3 ± 0.7
- COCC1(C)SP(O)C1(C)C → COCC(C)=C(C)C.OP=S: 31.8 ± 0.8, +13.8 ± 0.8
- OC(O)=NCC1CCO1 → C=CCN=C(O)O.C=O: 57.0 ± 0.6, +17.1 ± 0.6
- CNC1(NS)CNC1=O → C=C(NC)NS.N=C=O: 60.0 ± 0.6, +3.4 ± 0.6
- C=C(C)[C@]1(O)CO[C@@H]1C → C=C(C)C(=C)O.CC=O: 62.0 ± 0.4, -1.1 ± 0.4
- CO[C@H]1C[C@@](C)(F)[C@H]1Cl → C=C(C)F.CO/C=C\Cl: 69.2 ± 2.1, +22.8 ± 0.6